Computed activation energies (gas phase, no zero-point energy)

Start: C=C(CCC)C(F)(F)NCC

| product | barrier (kcal/mol) | kind |
|---|---|---|
| C=C(CCC)/C(F)=N/CC.F | 42.1 ± 0.8 | loss of hydrogen fluoride |
| C=C.C=C(C)C(F)(F)NCC | 61.0 ± 0.8 | loss of ethylene |
| CCNC(F)(F)[C@H]1C[C@H]1CC | 81.2 ± 2.2 |  |
| C=C.C=C(CCC)C(N)(F)F | 82.8 ± 0.8 | loss of ethylene |